Lowest calculated barriers found (gas phase, no zero-point energy; reactants and products apart; closed-shell steps only)

{"reactant": "N[C@@H]1C[C@@]1(Br)C1=CCS1", "reactions_kcal_mol": [{"product": "Br.C=C(C=N)C1=CCS1", "barrier": 26.8, "reaction_energy": 1.2, "error": 0.7, "type": "loss of hydrogen bromide"}, {"product": "N=CCC(Br)C1=CCS1", "barrier": 47.8, "reaction_energy": -12.1, "error": 2.1}]}

---

{"reactant": "OCc1ncc[nH]1", "reactions_kcal_mol": [{"product": "OCC1=NCC=N1", "barrier": 52.1, "reaction_energy": 14.2, "error": 0.5, "type": "[1,5] hydrogen shift"}, {"product": "OCC1N=CC=N1", "barrier": 54.0, "reaction_energy": 16.8, "error": 0.5, "type": "[1,5] hydrogen shift"}, {"product": "C1=NC2(CO2)NC1", "barrier": 82.6, "reaction_energy": 37.0, "error": 0.5}, {"product": "C=O.c1c[nH]cn1", "barrier": 85.8, "reaction_energy": 22.4, "error": 0.5, "type": "loss of formaldehyde"}, {"product": "O/C=C1/N=CCN1", "barrier": 91.2, "reaction_energy": 23.5, "error": 0.5, "type": "[1,5] hydrogen shift"}]}

---

{"reactant": "CC(=O)C1=NOCNO1", "reactions_kcal_mol": [{"product": "C=N.CC(=O)C(=O)N=O", "barrier": 41.6, "reaction_energy": 9.9, "error": 2.1, "type": "retro-[4+2] cycloaddition"}, {"product": "C=NO/C(=N\\O)C(C)=O", "barrier": 47.0, "reaction_energy": 4.0, "error": 0.6}, {"product": "CC(=O)C(=O)NOC=N", "barrier": 55.9, "reaction_energy": -42.8, "error": 0.7}, {"product": "C=NOC(N=O)C(C)=O", "barrier": 67.5, "reaction_energy": 22.6, "error": 0.6}]}

---

{"reactant": "CC(C)(C)C(=O)CCO", "reactions_kcal_mol": [{"product": "C=C(O)C(C)(C)C.C=O", "barrier": 41.9, "reaction_energy": 31.6, "error": 0.4, "type": "loss of formaldehyde"}, {"product": "CC(C)(C)C1(O)CCO1", "barrier": 52.1, "reaction_energy": 14.2, "error": 0.4}, {"product": "CC(C)(C)/C(O)=C/CO", "barrier": 56.7, "reaction_energy": 9.6, "error": 0.4}, {"product": "C=C.CC(C)(C)C(=O)O", "barrier": 65.3, "reaction_energy": 6.7, "error": 0.4, "type": "loss of ethylene"}, {"product": "CC(C)C.O=C1CCO1", "barrier": 85.7, "reaction_energy": 14.8, "error": 0.4}, {"product": "C=C(C)C.O=CCCO", "barrier": 87.2, "reaction_energy": 29.0, "error": 0.4}, {"product": "C=O.CC(=O)C(C)(C)C", "barrier": 93.8, "reaction_energy": 20.7, "error": 0.4, "type": "loss of formaldehyde"}]}

---

{"reactant": "CC1CN(O)C1=O", "reactions_kcal_mol": [{"product": "CC1CC(=O)N1O", "barrier": 40.2, "reaction_energy": -2.1, "error": 0.5}, {"product": "CC1C[NH+]([O-])C1=O", "barrier": 57.4, "reaction_energy": 30.5, "error": 0.5, "type": "[1,2] hydrogen shift"}, {"product": "C=CC.O=C=NO", "barrier": 65.8, "reaction_energy": 25.7, "error": 2.1, "type": "retro-[2+2] cycloaddition"}, {"product": "CC1C=NC1=O.O", "barrier": 71.9, "reaction_energy": -12.2, "error": 0.5, "type": "loss of water"}, {"product": "CC1=C(O)N(O)C1", "barrier": 87.6, "reaction_energy": 24.3, "error": 0.5, "type": "[1,3] hydrogen shift"}]}

---

{"reactant": "FCN1CCN1.SC1=C(Cl)C1", "reactions_kcal_mol": [{"product": "FC[N+]1(C/C(S)=[C-]/Cl)CCN1", "barrier": 24.8, "reaction_energy": -0.1, "error": 0.8}]}